Isomers by computed energy, kcal/mol (gas phase, no zero-point energy; best shapes found; ±0.6 kcal/mol)

N#CCCC(CO)c1ccc(N)cc1 < N#C[C@H]1C[C@H](CO)C2=CCC(N)=C[C@@H]21 < N#CCCC(CO)C1=CCC(=N)C=C1 < N#CCC[C@H]1CO[C@]12C=CC(N)=CC2
0, 17, 28, 42

CN[C@H]1CC[C@H](CF)[C@@H]1CN < CN[C@@H](C)[C@H]1CNC[C@@H]1CF < C=C(CF)[C@H](CN)[C@H](C)NC
0, 3, 15

N=C1CC(C2CC2)CO1 < N#CCC(CO)C1CC1 < N=C=CC(CO)C1CC1 < O[C@H]1N[C]C[C@@H]1C1CC1
0, 4, 32, 39

CC/C([SiH3])=C/C(C)=N < CC/C=C(\[SiH3])C(C)=N ≈ CC/C([SiH3])=C\C(C)=N < CCC([SiH3])=C=C(C)N
0, 3, 3, 18